[R]C1C=CCC1 with hydrogen fluoride (addition): computed barriers against R (gas phase, no zero-point energy; relative to separate molecules; lowest routes found; ±0.6 kcal/mol)

R = hydroxy: F.OC1C=CCC1 → O[C@@H]1CC[C@@H](F)C1

R,barrier relative to R = H / kcal/mol,reaction energy / kcal/mol
carboxy,0,-14
fluoro,-1,-15
hydroxy,-1,-14
acetyl,-1,-15
trimethylsilyl,+5,-13
carbamoyl,+1,-15
dimethylphosphino,0,-14
cyclopropyl,0,-14
methoxycarbonyl,0,-15
trifluoromethoxy,-1,-14
H,0,-14
(R = H: 44 kcal/mol)